Computed reactant, transition state and product (gas phase, electronic energies; machine-learned potential, ±3 kJ/mol)

OC(O)[C@H](O)C[C@H](S)Cl → Cl.OC(O)C(O)CC=S (loss of hydrogen chloride)

Start (Å)
O -0.46 -1.57 2.39
C -0.63 -0.58 1.43
O 0.17 0.55 1.72
C -0.22 -1.10 0.05
O 1.08 -1.64 0.14
C -0.44 -0.14 -1.11
C 0.25 1.22 -1.09
S -0.36 2.16 -2.50
Cl 2.04 1.05 -1.15
H 0.38 -2.00 2.17
H -1.69 -0.31 1.45
H 0.11 0.69 2.67
H -0.87 -1.96 -0.13
H 1.71 -0.90 0.12
H -1.52 0.06 -1.17
H -0.16 -0.66 -2.03
H 0.05 1.75 -0.17
H 0.26 3.30 -2.19

Saddle point (Å), 150 kJ/mol above the start
O 0.03 -1.49 2.25
C -0.72 -0.69 1.41
O -0.45 0.68 1.61
C -0.42 -1.04 -0.05
O 0.94 -1.30 -0.25
C -1.00 0.02 -1.04
C -0.09 1.16 -1.16
S 0.61 1.55 -2.59
Cl 2.56 1.31 -0.14
H 0.87 -1.66 1.80
H -1.77 -0.88 1.63
H -0.03 0.76 2.47
H -0.94 -1.98 -0.27
H 1.49 -0.49 -0.16
H -1.95 0.37 -0.61
H -1.18 -0.45 -2.00
H 0.19 1.73 -0.28
H 1.56 2.33 -2.01

Product (Å), 48 kJ/mol from the start
O -0.08 -1.62 2.21
C -0.68 -0.68 1.37
O -0.12 0.60 1.57
C -0.46 -1.04 -0.09
O 0.92 -1.24 -0.32
C -1.11 -0.08 -1.09
C -0.32 1.18 -1.29
S 0.36 1.61 -2.70
Cl 3.00 1.87 -0.22
H 0.76 -1.85 1.80
H -1.74 -0.68 1.62
H -0.02 0.72 2.52
H -0.92 -2.02 -0.23
H 1.38 -0.40 -0.19
H -2.10 0.18 -0.71
H -1.23 -0.58 -2.05
H -0.18 1.79 -0.41
H 2.23 2.19 -1.20

Bond lengths, start to saddle to product (Å; atoms in order): C7–Cl9 1.80, 2.84, 3.56; S8–H18 1.34, 1.36, 2.47; Cl9–H18 3.05, 2.35, 1.29